Computed reactions, easiest found (gas phase, electronic energies; reactants and products apart)

{"reactant": "C=CP(N)CC.N=C1CC1N", "reactions_kj_mol": [{"product": "CCP(N)C(C)NC1=C(N)C1", "barrier": 191, "reaction_energy": -35, "error": 3, "type": "addition"}, {"product": "CCP(N)[C@@H](C)N[C@@H]1CC1=N", "barrier": 241, "reaction_energy": -81, "error": 3, "type": "addition"}]}

{"reactant": "BO.C1CS1", "reactions_kj_mol": [{"product": "[BH2-]1[OH+]CCS1", "barrier": 153, "reaction_energy": -6, "error": 2}, {"product": "CCSBO", "barrier": 171, "reaction_energy": -206, "error": 2}, {"product": "OBC1CS1.[H][H]", "barrier": 182, "reaction_energy": -11, "error": 2}, {"product": "BOCCS", "barrier": 220, "reaction_energy": -49, "error": 2}]}